Loss of ammonia, calculated (electronic energies, gas phase; products apart; closed-shell steps only; machine-learned potential, ±0.02 eV)

(barrier, reaction energy; eV)
- CC(C)(CN)C(N)=O → CC1(C)CNC1=O.N: 3.00, +0.96
- CC(N)(O)C(=N)CO → CC(=O)C(=N)CO.N: 1.75, +0.43
- CCCC(N)(CF)NC → CCC/C(CF)=N/C.N: 2.60, +0.62
- C=C1[C@H](N)C[C@@H]1OC → C=C1C=CC1OC.N: 3.00, +0.86
- CSC(C)C(N)N → CSC(C)C=N.N: 2.68, +0.62
- C=CCC(N)CC(=C)C → C=CC/C=C/C(=C)C.N: 2.87, +0.46